Easiest reactions found, calculated (gas phase, electronic energies; products apart; closed-shell steps only; machine-learned potential)

reaction, barrier, reaction energy (kcal/mol)
CC1(C)O[C@](C)(PS)[C@H]1N >> CC1(C)OP[C@](C)(S)[C@H]1N  44.8 ± 0.7  -16.1 ± 0.7
CC1(C)O[C@](C)(PS)[C@H]1N >> C/C(=P\S)C(N)C(C)(C)O  44.9 ± 0.7  -8.1 ± 0.7
CC1(C)O[C@](C)(PS)[C@H]1N >> C/C(=P/S)C(N)C(C)(C)O  47.2 ± 0.7  -7.5 ± 0.7
CC1(C)O[C@](C)(PS)[C@H]1N >> CC(=O)PS.CC(C)=CN  61.4 ± 0.7  9.0 ± 0.7
CC1(C)O[C@](C)(PS)[C@H]1N >> C=C(PS)C(N)C(C)(C)O  65.3 ± 0.7  -1.9 ± 0.7
CC#COC(C)/C(O)=N/C >> C/C=C(\O)N(C)C(C)=C=O  32.5 ± 0.7  -17.1 ± 0.7
CC#COC(C)/C(O)=N/C >> C/C=C1/O/C(=N\C)C(C)O1  41.4 ± 0.7  -37.5 ± 0.7
CC#COC(C)/C(O)=N/C >> C/N=C1\C(C)=C(O)OC1C  86.3 ± 0.8  -44.7 ± 0.7
C=C/C(C)=C(/C)CO >> C/C=C(C)\C(C)=C\O  35.5 ± 0.4  -4.4 ± 0.3
C=C/C(C)=C(/C)CO >> CC1=C(C)C(C)OC1  53.2 ± 0.4  -14.5 ± 0.3
C=C/C(C)=C(/C)CO >> C/C=C(/C)C1(C)CO1  56.0 ± 0.5  8.2 ± 0.3
C=C/C(C)=C(/C)CO >> C=C(C)/C(C)=C\CO  65.1 ± 0.3  0.4 ± 0.3
C=C/C(C)=C(/C)CO >> C=C[C@H](C)[C@]1(C)CO1  70.3 ± 0.3  10.5 ± 0.3
C=C/C(C)=C(/C)CO >> C=C(CO)/C(C)=C\C  70.7 ± 0.3  1.8 ± 0.3
C=C/C(C)=C(/C)CO >> CC1=CCCC1(C)O  75.1 ± 2.0  -21.9 ± 0.3
CB(O)[C@]12CN(O1)[C@@H]2F >> CB(O)C(=O)C/N=C/F  20.8 ± 2.3  -78.8 ± 0.6
CB(O)[C@]12CN(O1)[C@@H]2F >> C=NC(F)C(=O)B(C)O  23.3 ± 2.3  -72.4 ± 0.6
N#CC1SCC=C1CCl >> C#N.ClCc1ccsc1  58.6 ± 0.6  6.1 ± 0.6
N#CC1SCC=C1CCl >> C=C1C=CSC1C#N.Cl  62.2 ± 0.6  15.0 ± 0.6
N#CC1SCC=C1CCl >> C=CC(CCl)C(=S)C#N  70.1 ± 0.6  21.3 ± 0.6
N#CC1SCC=C1CCl >> ClCC1=CCSC12C=N2  72.6 ± 0.6  36.0 ± 0.6
N#CC1SCC=C1CCl >> N=C=CSCC=C=CCl  84.6 ± 0.6  58.3 ± 0.6
C/N=C1\CCC(C)=C(Cl)C1 >> CNC1=CC(Cl)=C(C)CC1  60.9 ± 0.7  -2.1 ± 0.7
C/N=C1\CCC(C)=C(Cl)C1 >> C=C(C)/C(Cl)=C\C(C)=N\C  100.6 ± 2.1  22.6 ± 0.7
C[BH2-]/[NH+]=C/CCl >> CBNCCCl  24.8 ± 0.4  -36.3 ± 0.4
C[BH2-]/[NH+]=C/CCl >> BNC(C)CCl  40.1 ± 0.5  -28.3 ± 0.4
C[BH2-]/[NH+]=C/CCl >> CB/N=C\CCl.[H][H]  46.9 ± 0.4  6.5 ± 0.4
C[BH2-]/[NH+]=C/CCl >> BN[C]CCl.C  56.0 ± 0.5  45.3 ± 0.4
C[BH2-]/[NH+]=C/CCl >> C[NH+]1[BH2-]C1CCl  71.3 ± 0.5  0.8 ± 0.4
C[BH2-]/[NH+]=C/CCl >> C=C=[NH+][BH2-]C.Cl  89.1 ± 0.4  32.2 ± 0.4
CC1=NC(N2CC2)OC1 >> CC(C=O)/N=C/N1CC1  54.5 ± 0.6  7.3 ± 0.6
CC1=NC(N2CC2)OC1 >> CC(C=O)/N=C\N1CC1  57.0 ± 0.6  9.7 ± 0.6
CC1=NC(N2CC2)OC1 >> C1CN1.C=C1COC=N1  71.6 ± 0.6  20.6 ± 0.6
CC1=NC(N2CC2)OC1 >> C[C-]1COC(N2CC2)=[NH+]1  78.1 ± 0.6  48.8 ± 0.6
CC1=NC(N2CC2)OC1 >> C=C(C)NC(=O)N1CC1  82.4 ± 2.1  -15.1 ± 0.6